Calculated reactions, lowest barriers found (gas phase, no zero-point energy; reactants and products apart; closed-shell steps only)

reaction, barrier, reaction energy (kJ/mol)
CC1(C=O)CC=C/C(=N/N)C1>>C[C@]12C=C[C@H](/C(=N/N)C1)[C@H]2O,264 ± 3,35 ± 3
CC1(C=O)CC=C/C(=N/N)C1>>C=O.CC1=CC=C/C(=N/N)C1,274 ± 3,105 ± 3
CC1(C=O)CC=C/C(=N/N)C1>>C=C(C)C=O.C=CC=C=NN,317 ± 3,243 ± 3
CC1(C=O)CC=C/C(=N/N)C1>>CC(=C=O)C/C=C\C(C)=N\N,428 ± 3,102 ± 3
CC1(C=O)CC=C/C(=N/N)C1>>CC(C)(C=O)/C=C\C=C=NN,493 ± 3,157 ± 3
C=C(CN)NP.CNCPNC>>CNPCN(C)CC(CN)NP,247 ± 4,-41 ± 4
C[C@]12CN1[C@H]2S>>C=N/C(C)=C/S,131 ± 2,-106 ± 2
C[C@]12CN1[C@H]2S>>CC1(C=S)CN1,149 ± 2,-75 ± 2
C[C@]12CN1[C@H]2S>>C=C(C)/N=C\S,173 ± 2,-125 ± 2
C[C@]12CN1[C@H]2S>>CC1(CS)C=N1,277 ± 2,-28 ± 2
C[SiH](C)N1N(O)N1F.N/C(O)=C1\NO1>>C[SiH](C)NN(F)N=O.N/C(O)=C1\NO1,45 ± 4,-115 ± 4
C/C(N=N)=N/CS>>CC(/N=C\S)=N/N,103 ± 2,-61 ± 2
C/C(N=N)=N/CS>>C/C(=N/N)N1CS1,120 ± 9,34 ± 2
C/C(N=N)=N/CS>>C/C(=N/C[S-])[NH+]=N,124 ± 2,115 ± 2
C/C(N=N)=N/CS>>C=N/C(C)=N\NS,159 ± 2,21 ± 2
C=C(CC)NC>>CC/C(C)=N\C,256 ± 2,-10 ± 2
C=C(CC)NC>>C=C([CH-]C)[NH2+]C,324 ± 2,252 ± 2
C=C(CC)NC>>C/C=C(\C)NC,327 ± 2,2 ± 2
C=C(CC)NC>>CNC1(C)CC1,329 ± 2,49 ± 2
C[C@H]1SCC[C@@]1(S)ON>>CC1SCCC1=S.NO,179 ± 3,63 ± 3
C[C@H]1SCC[C@@]1(S)ON>>CC1=C(ON)CCS1.S,215 ± 3,84 ± 3
C[C@H]1SCC[C@@]1(S)ON>>C=CC(S)(CCS)ON,306 ± 3,95 ± 3
C[C@H]1SCC[C@@]1(S)ON>>CCSCCC(=S)ON,328 ± 3,23 ± 3
C#CC(=C)[Si](C)(N)CC>>C#C[C-]1C[NH2+][Si]1(C)CC,254 ± 3,228 ± 3
C#CC(=C)[Si](C)(N)CC>>C#C[C@]1(C)C[Si@]1(N)CC,310 ± 9,90 ± 3
C#CC(=C)[Si](C)(N)CC>>C=C=C1CCC[Si]1(C)N,324 ± 3,-70 ± 3
C#CC(=C)[Si](C)(N)CC>>C#CC(=C)[Si](C)=N.CC,331 ± 3,207 ± 3
C#CC(=C)[Si](C)(N)CC>>C.C#CC(=C)[Si](=N)CC,337 ± 3,209 ± 3
C#CC(=C)[Si](C)(N)CC>>CC[Si]1(C)NC=C=C1C,363 ± 3,105 ± 3
C#CC(=C)[Si](C)(N)CC>>C#C[C@H]1CCC[Si@@]1(C)N,401 ± 3,-53 ± 3